Calculated reaction energies (gas phase, no zero-point energy; products apart; closed-shell steps only; ±0.6 kcal/mol)

Reactions of C[Si]12C=C1CSC2

| product | reaction energy (kcal/mol) |
|---|---|
| C=C=C[Si]1(C)CS1 | -29.6 |
| C[SiH]1C=C=CSC1 | -14.1 |

* * *

Reactions of C[C@@H]1[C@H](C)C[C@@H]1P(N)[SiH3]

| product | reaction energy (kcal/mol) |
|---|---|
| C[C@@H]1[C@H](C)C[C@@H]1P([NH3+])[SiH2-] | 38.8 |
| C[C@@H]1C/C(=P\[SiH3])[C@@H]1C.N | 23.2 |
| C/C=C\C.C=CP(N)[SiH3] | 20.3 |

* * *

Reactions of C[C@@H](O)C[C@H](BO)C#N

| product | reaction energy (kcal/mol) |
|---|---|
| C[C@@H]1C[C@H](BO)C(=N)O1 | -5.5 |
| N#CCCC(O)CBO | 4.8 |
| C/C=C\C(BO)C#N.O | 18.4 |
| C=CCC(BO)C#N.O | 18.6 |

* * *

Reactions of CC[C@@]1(OC)CC[C@@H](C)[C@@H]1N

| product | reaction energy (kcal/mol) |
|---|---|
| CCC1=CC[C@@H](C)[C@@H]1N.CO | 14.9 |
| CC[C@@H]1CC[C@@H](C)[C@]1(N)OC | -3.1 |
| CC.COC1=CC[C@@H](C)[C@@H]1N | 17.1 |